Calculated reaction energies (gas phase, no zero-point energy; relative to separate molecules; products in contact; closed-shell steps only; machine-learned potential, ±0.7 kcal/mol)

Reactant: C/C=C(\C)NP.FC1=CN1CBr
Product: C/C=C(\C)NPC/C(F)=N/CBr
Reaction energy: -98.2 kcal/mol

* * *

Reactant: CC[C@H]1CO[C@H](C)[C@H]1Br
Product: C=C[C@@H](Br)[C@@H](CC)CO
Reaction energy: +14.0 kcal/mol

Reactant: CC[C@H]1CO[C@H](C)[C@H]1Br
Product: CCC1=CC(C)[OH+]C1.[Br-]
Reaction energy: +48.8 kcal/mol

Reactant: CC[C@H]1CO[C@H](C)[C@H]1Br
Product: C/C=C(\Br)C(CC)CO
Reaction energy: +11.4 kcal/mol

Reactant: CC[C@H]1CO[C@H](C)[C@H]1Br
Product: CC[C@@H](Br)[C@H](C=O)CC
Reaction energy: +0.3 kcal/mol

* * *

Reactant: C=C=C1NNS1.O=NC(=O)Cl
Product: C=C(ONC(=O)Cl)C1=NNS1
Reaction energy: -68.2 kcal/mol

Reactant: C=C=C1NNS1.O=NC(=O)Cl
Product: C=C=C=[S+]NNN([O-])C(=O)Cl
Reaction energy: +8.0 kcal/mol